Computed barriers and reaction energies (gas phase, electronic energies; relative to separate molecules; products apart, ions in contact; closed-shell steps only; from a machine-learned potential)

C[C@@H:1]([S:2]CCNN)[Si@H:3](C)O>>C[CH2:1][Si:3](C)(O)[S:2]CCNN
broken C1-S2, Si3-H4; formed C1-H4, S2-Si3
activation energy 290 ± 3 kJ/mol; energy change -110 ± 3 kJ/mol

C[C@@H](SC[CH2:1][NH:2][NH2:3])[Si@H](C)O>>C[C@@H](SC[CH:1]=[NH:2])[Si@H](C)O.[NH3:3]
broken C1-H4, N2-N3; formed N3-H4
activation energy 291 ± 3 kJ/mol; energy change -46 ± 3 kJ/mol

C[C@@H](SCCNN)[Si@H:1]([CH3:2])[OH:3]>>CC(SCCNN)[SiH:1]=[O:3].[CH4:2]
broken Si1-C2, O3-H4; formed C2-H4
activation energy 293 ± 3 kJ/mol; energy change 188 ± 3 kJ/mol

C[C@H]([Si@H](C)O)[S:1][CH2:2][CH2:3]NN>>C[C@H]([Si@H](C)O)[SH:1].NN[CH:3]=[CH2:2]
broken S1-C2, C3-H4; formed S1-H4
activation energy 317 ± 3 kJ/mol; energy change 71 ± 3 kJ/mol

C=C1C[CH:1]([NH:2]N)[S:3]1>>C=C(C/[CH:1]=[N:2]/N)[SH:3]
broken C1-S3, N2-H4; formed S3-H4
activation energy 102 ± 2 kJ/mol; energy change -24 ± 2 kJ/mol

C1C(=[CH2:1])[S:4][CH:2]1N[NH2:3]>>C(C([CH3:1])=[S:4])/[CH:2]=[NH+]\[NH-:3]
broken C2-S4, N3-H5; formed C1-H5
activation energy 154 ± 2 kJ/mol; energy change 49 ± 2 kJ/mol

N[NH:4][CH:3]1SC(=[CH2:1])[CH2:2]1>>N/[N:4]=[CH:3]/SC([CH3:1])=[CH2:2]
broken C2-C3, N4-H5; formed C1-H5
activation energy 215 ± 2 kJ/mol; energy change -14 ± 2 kJ/mol

C1C(=[CH2:1])[S:5][CH:2]1[NH:3][NH2:4]>>C(C([CH2:1][NH2:4])=[S:5])[CH:2]=[NH:3]
broken C2-S5, N3-N4; formed C1-N4
activation energy 267 ± 9 kJ/mol; energy change -89 ± 2 kJ/mol

C=C1C[CH:1]([NH:2][NH2:3])[S:4]1>>C=C1C[CH:1]([NH2:3])[NH:2][S:4]1
broken C1-S4, N2-N3; formed C1-N3, N2-S4
activation energy 270 ± 3 kJ/mol; energy change -110 ± 2 kJ/mol

CPC#CN=[CH2:2].Cln1nccc1C#[CH:1]>>C[PH]#CC#[N+][CH2:2][CH:1]=C=C1C=C[N-]N1Cl
formed C1-C2
activation energy 93 ± 9 kJ/mol; energy change 67 ± 9 kJ/mol

CP[C:4]#CN=[CH2:3].Cln1nccc1[C:2]#[CH:1]>>CP[C:4]1=C=N[CH2:3][C:2](c2ccnn2Cl)=[CH:1]1
formed C1-C4, C2-C3
activation energy 102 ± 4 kJ/mol; energy change -147 ± 4 kJ/mol

C=N[C:2]#CPC.Cln1nccc1C#[CH:1]>>C=[N+]=[C:2](C#[PH]C)[CH:1]=C=C1C=C[N-]N1Cl
formed C1-C2
activation energy 128 ± 4 kJ/mol; energy change 69 ± 9 kJ/mol

C=NC#C[PH:2]C.Cln1nccc1C#[CH:1]>>C=[N+]=C=C=[P:2]C.ClN1[N-]C=CC1=C=[CH2:1]
broken P2-H3; formed C1-H3
activation energy 136 ± 9 kJ/mol; energy change 121 ± 9 kJ/mol

CO[CH:3]1[S:4][S:5]1.ClPC1[CH2:1][CH2:2]1>>CO[CH:3]=[S:5].ClPC1[CH2:1][S:4][CH2:2]1
broken C1-C2, C3-S4, S4-S5; formed C1-S4, C2-S4
activation energy 197 ± 3 kJ/mol; energy change -64 ± 3 kJ/mol

C#CC1SC(C(O)=[CH2:2])=[CH:1]S1>>C#C[C@@H]1SC2=C(O)[CH2:2][C@@H:1]2S1
formed C1-C2
activation energy 176 ± 3 kJ/mol; energy change 59 ± 3 kJ/mol

C#CC1SC(C(=C)[OH:2])=[CH:1]S1>>C#CC1S[CH2:1]C(C(=C)[O-:2])=[S+]1
broken O2-H3; formed C1-H3
activation energy 219 ± 3 kJ/mol; energy change 151 ± 9 kJ/mol

C#CC1SC=C(C(=[CH2:1])[OH:2])S1>>C#CC1SC=C(C([CH3:1])=[O:2])S1
broken O2-H3; formed C1-H3
activation energy 237 ± 3 kJ/mol; energy change -49 ± 3 kJ/mol